Computed reactions, easiest found (electronic energies, gas phase; reactants and products apart; closed-shell steps only)

reaction, reaction energy, barrier (kcal/mol)
C/C(N=C=O)=C(/O)Cl>>CC1(C(=O)Cl)NC1=O,+19 ± 1,45 ± 1
C/C(N=C=O)=C(/O)Cl>>C/C(=N/C=O)C(=O)Cl,+5 ± 1,49 ± 1
C/C(N=C=O)=C(/O)Cl>>Cc1nc(O)oc1Cl,-2 ± 1,57 ± 1
C/C(N=C=O)=C(/O)Cl>>CC(=C=O)N=C=O.Cl,+19 ± 1,57 ± 1
C/C(N=C=O)=C(/O)Cl>>CC1(C(=O)Cl)N=C1O,+26 ± 1,57 ± 1
C/C(N=C=O)=C(/O)Cl>>C=C=C(O)Cl.N#CO,+64 ± 1,74 ± 1
C#CC(S)SN.CNC(C)C>>C=C(C[C@H](C)NC)[C@@H](S)SN,-39 ± 1,77 ± 1
C#CC(S)SN.CNC(C)C>>CNC(C)CC/C(S)=C\SN,-41 ± 1,77 ± 1
C#CC(S)SN.CNC(C)C>>C/C=C/C(S)SN.C[C]NC,+10 ± 1,91 ± 1
C=C=C=CF.OC1=CCSS1>>C=C(/C=C\F)C1CSSC1=O,-68 ± 1,18 ± 1
C=C=C=CF.OC1=CCSS1>>CC(=C=CF)C1CSSC1=O,-54 ± 1,19 ± 1
C=C=C=CF.OC1=CCSS1>>C=C=C[C@H](F)[C@H]1CSSC1=O,-57 ± 1,21 ± 1
C=C=C=CF.OC1=CCSS1>>C=C=C(CF)C1CSSC1=O,-56 ± 1,22 ± 1
C=C=C=CF.OC1=CCSS1>>C=C=C1[C@H](F)[C@H]2CSS[C@@]12O,-36 ± 1,22 ± 2
C=C=C=CF.OC1=CCSS1>>C=C=C1[C@H](F)[C@@H]2CSS[C@]12O,-36 ± 1,29 ± 2
COC(C)(/C=N/N)C(C)=O>>C=C1O[C@H](NN)[C@]1(C)OC,+24 ± 1,54 ± 1
COC(C)(/C=N/N)C(C)=O>>C/C(O)=C(C)/C=N/N.C=O,+11 ± 1,55 ± 1
COC(C)(/C=N/N)C(C)=O>>COC(C)(C#N)C(C)=O.N,-17 ± 1,61 ± 1
COC(C)(/C=N/N)C(C)=O>>C=C(O)C(C)(/C=N/N)OC,+12 ± 1,73 ± 1
C=C[C@]1(C)CN(C)[C@H]1CN>>C=C/C(C)=C/CN.C=NC,+13 ± 1,65 ± 2
C=C[C@]1(C)CN(C)[C@H]1CN>>C=CC(C)(C)C(CN)N=C,-8 ± 1,66 ± 2
C=C[C@]1(C)CN(C)[C@H]1CN>>C=CC(C)(C)/C(CN)=N/C,-10 ± 1,80 ± 2
C=C[C@]1(C)CN(C)[C@H]1CN>>CN1C[C@@]2(C)CCNC[C@H]12,-1 ± 1,81 ± 1
C=C[C@]1(C)CN(C)[C@H]1CN>>C[C@H]1CN2C[C@]1(C)[C@@H]2CN,-7 ± 1,98 ± 1
CCC(Cl)C=N.C[C@H]1[C@@H]2B[C@H]12>>CC[C@H](Cl)C(=N)B[C@@H]1C[C@H]1C,-35 ± 1,30 ± 1
CCC(Cl)C=N.C[C@H]1[C@@H]2B[C@H]12>>B=C[C@H](C)C[C@H](C)[C@@H](Cl)C=N,-9 ± 1,62 ± 1